Partners for O=C1C=CC(=O)C(C(=O)O)=C1: lowest computed barriers found (gas phase, electronic energies; reactants and products apart; ±0.9 kcal/mol)

| partner | products | barrier (kcal/mol) | reaction energy (kcal/mol) |
|---|---|---|---|
| hydroxyborane | O=C1C=CC(=O)/C(=C(\O)OBO)C1 | 13 | -39 |
| boron trifluoride | O=C1C=CC(=O)C(/C(O)=[O+]\[B-](F)(F)F)=C1 | 30 | -8 |
| hydrazine | NNC(=O)C1=CC(=O)C=CC1=O.O | 31 | -14 |
| formic acid | O=CO[C@H]1C(=O)C=CC(=O)[C@@H]1C(=O)O | 32 | -11 |
| silane | O=C1C=CC(O[SiH3])C(C(=O)O)=C1 | 35 | -41 |